Lowest calculated barriers found (gas phase, electronic energies; reactants and products apart; machine-learned potential, ±0.8 kcal/mol)

reaction, barrier, reaction energy (kcal/mol)
CC(O)(F)[SiH3].FC(S)OCS >> C[C@@](O)(F)[SiH2]S[C@H](F)OCS.[H][H]  46  -11